Loss of ethane, calculated (electronic energies, gas phase; closed-shell steps only; machine-learned potential, ±3 kJ/mol)

(barrier; kJ/mol)
CCC(C)(P)C(C)(C)N>>CC.CC(=P)C(C)(C)N  349
CC[C@](O)(CF)[C@H](C)C#N>>CC.CC(C#N)C(=O)CF  378
C=NC[C@H](C)O[C@](C)(O)CC>>C=NCC(C)OC(C)=O.CC  349
C/C=C\CPCCC>>C=PC/C=C\C.CC  390
CC[C@](O)(CF)[C@H](C)C#N>>CC.CC(C#N)/C(O)=C/F  515
CC/C(O)=C(/C)CBr>>CC.CC(=C=O)CBr  375
C=C/C=C(/CC)C(=O)CC>>C=C=CC(=C=O)CC.CC  379
C=C1CC=C/C1=N\C(O)CC>>C=C1CC=C/C1=N\C=O.CC  366
B/C(CC)=N/O>>BC#[N+][O-].CC  282
CC[C@](O)(Br)[C@H](O)CO>>CC.O=C(Br)C(O)CO  376
CCC(N)C(C)(C)CC>>CC.CCC(C)(C)C=N  427